Easiest reactions found, calculated (electronic energies, gas phase; products apart; machine-learned potential)

reactant: C=C(CO/C=C/C)C(=O)OC
product: C=C(CC(C)C=O)C(=O)OC
barrier: 144 ± 2 kJ/mol
reaction energy: -75 ± 2 kJ/mol


reactant: C=C(CO)CO/C=C\OC(C)=O
product: C=C(CO)CC(C=O)OC(C)=O
barrier: 122 ± 2 kJ/mol
reaction energy: -81 ± 2 kJ/mol


reactant: C=C(CO/C=C/C1CC1)C(F)F
product: C=C(CC(C=O)C1CC1)C(F)F
barrier: 119 ± 4 kJ/mol
reaction energy: -74 ± 4 kJ/mol

reactant: C=C(CO/C=C/C1CC1)C(F)F
product: C=C(C)C(F)F.O=C=CC1CC1
barrier: 218 ± 4 kJ/mol
reaction energy: 14 ± 4 kJ/mol

reactant: C=C(CO/C=C/C1CC1)C(F)F
product: C=C(CO/C=C/C=C/C)C(F)F
barrier: 266 ± 9 kJ/mol
reaction energy: -52 ± 4 kJ/mol


reactant: C=C(CO/C=C\C1CO1)C(C)=O
product: C=C(C[C@H](C=O)[C@@H]1CO1)C(C)=O
barrier: 129 ± 2 kJ/mol
reaction energy: -74 ± 2 kJ/mol

reactant: C=C(CO/C=C\C1CO1)C(C)=O
product: C=[O+][CH-]/C=C\OCC(=C)C(C)=O
barrier: 226 ± 9 kJ/mol
reaction energy: 158 ± 2 kJ/mol

reactant: C=C(CO/C=C\C1CO1)C(C)=O
product: C=C1COC[C@H]([C@H]2CO2)OC1=C
barrier: 275 ± 2 kJ/mol
reaction energy: 30 ± 2 kJ/mol

reactant: C=C(CO/C=C\C1CO1)C(C)=O
product: C=C(CO/C=C\C(C)=O)C(C)=O
barrier: 280 ± 9 kJ/mol
reaction energy: -128 ± 2 kJ/mol


reactant: C=C(CF)CO/C=C\[N+](=O)[O-]
product: C=C(CF)CC(C=O)[N+](=O)[O-]
barrier: 139 ± 3 kJ/mol
reaction energy: -83 ± 3 kJ/mol

reactant: C=C(CF)CO/C=C\[N+](=O)[O-]
product: FCC12COC=CN(OC1)O2
barrier: 145 ± 3 kJ/mol
reaction energy: -5 ± 3 kJ/mol

reactant: C=C(CF)CO/C=C\[N+](=O)[O-]
product: [O-][N+]1=C[C@H]2C[C@](CF)(CO2)O1
barrier: 167 ± 3 kJ/mol
reaction energy: -59 ± 3 kJ/mol

reactant: C=C(CF)CO/C=C\[N+](=O)[O-]
product: C=C(CF)CO/[N+]([O-])=C\C=O
barrier: 222 ± 3 kJ/mol
reaction energy: 2 ± 3 kJ/mol

reactant: C=C(CF)CO/C=C\[N+](=O)[O-]
product: C=C(CF)CO/C=C\ON=O
barrier: 273 ± 3 kJ/mol
reaction energy: 7 ± 3 kJ/mol

reactant: C=C(CF)CO/C=C\[N+](=O)[O-]
product: O=[N+]([O-])C1COC=C(CF)C1
barrier: 293 ± 3 kJ/mol
reaction energy: -119 ± 3 kJ/mol


reactant: C=C(F)CO/C=C/OC
product: C=C(F)CC(C=O)OC
barrier: 127 ± 3 kJ/mol
reaction energy: -88 ± 3 kJ/mol